Isomers, calculated energies in kcal/mol (gas phase, electronic energies; best shapes found; ±0.6 kcal/mol)

CC[C@]1(C)P[C@H]1C(C)C < CC/C(C)=C/PC(C)C < CC/C(=C/C(C)C)PC < CC/C(C)=C(\P)C(C)C ≈ C=C(CC)C(P)C(C)C
0, 1, 2, 6, 6

CN[Si](C)(O)SNC(C)C < CN[C@](C)(S)[Si@](C)(O)NC < CN[Si](C)(O)C(C)(C)NS
0, 14, 18

CC1OCN=C1N < CC1OCNC1=N < C=NC(N)C(C)=O < C=NC(C)(N)C=O
0, 6, 13, 17

C=C(C)[C@H]1CO[C@@H](Cl)C1 < C=C(C)C(CCl)CC=O < C[C@]1(CCl)[C@H]2CO[C@@H]1C2 < C[C@@]1(CCl)C=C[C@@H]1CO
0, 3, 17, 20

B[C@H]1C[C@@H](C)C[C@]1(C)N < B[C@H](C)C[C@@](C)(N)C=C ≈ BC(=C)C(C)(N)CCC < [BH2-]=C1C[NH2+]C1(C)CCC
0, 11, 11, 47

C[Si]1(O)OCCS1 < CO[SiH]1OCCS1 < C[Si]1([O-])OCC[SH+]1 < C[SiH]1OCCSO1 ≈ C[SiH](O)OCC=S < C=CSO[SiH](C)O
0, 28, 42, 45, 45, 52